Easiest calculated reactions found for C=C/C=N/C, by partner (gas phase, electronic energies; relative to separate molecules; ±2 kJ/mol)

| partner | products | barrier (kJ/mol) | reaction energy (kJ/mol) |
|---|---|---|---|
| ozone | C/N=C/C1COOO1 | 17 | -218 |
| nitrone | C=CC1ON(C)CN1C | 48 | -77 |
| 1,3-butadiene | C=CC1CCC=CN1C | 101 | -137 |
| methanol | CN/C=C\COC | 103 | -42 |
| ammonia | CN/C=C\CN | 110 | -36 |
| water | C=CC(O)NC | 183 | -24 |